Isomers, calculated energies in kcal/mol (electronic energies, gas phase; best shapes found; from a machine-learned potential, ±0.3 kcal/mol)

isomer,energy
C=C(Cl)CCl,0.0
Cl/C=C\CCl,0.9
C=CC(Cl)Cl,3.4
Cl[C@H]1C[C@H]1Cl,11.7

isomer,energy
CC/C=C(\CO)C(C)F,0.0
CCC[C@]1([C@H](C)F)CO1,8.2
CCC[C@]1([C@@H](C)F)CO1,8.9